Partners for C=C=CCC(C)=O: lowest calculated barriers found (gas phase, electronic energies; relative to separate molecules; ±2 kJ/mol)

- ethanol → C=C(CCC(C)=O)OCC (barrier 216 kJ/mol, reaction energy -147 kJ/mol)
- phosphaethene → CPCC#CCC(C)=O (barrier 66 kJ/mol, reaction energy -132 kJ/mol)
- ozone → CC(=O)C/C=C1\COOO1 (barrier 27 kJ/mol, reaction energy -283 kJ/mol)
- nitrone → C=C=CCC1(C)OCN(C)O1 (barrier 52 kJ/mol, reaction energy -75 kJ/mol)
- cyclopentadiene → C=C=CCC(C)(O)C1C=CC=C1 (barrier 129 kJ/mol, reaction energy -48 kJ/mol)
- phenol → C=C[C@H](CC(C)=O)[C@@H]1C=CC=CC1=O (barrier 138 kJ/mol, reaction energy -68 kJ/mol)